Computed reactions and their energies (gas phase, no zero-point energy; reactants and products apart; closed-shell steps only; ±2 kJ/mol)

From CCCC(C)CCBr

| product | reaction energy (kJ/mol) |
|---|---|
| Br.C=CC(C)CCC | 86 |
| C=C.CC(C)CCBr | 103 |


From CN1CC(C)(CCN)O1

| product | reaction energy (kJ/mol) |
|---|---|
| C=NC.CC(=O)CCN | -129 |
| C/C(=C/CN)CN(C)O | -19 |
| C=CC1(C)CN(C)O1.N | 63 |


From C=CC1(C=C)CS1

| product | reaction energy (kJ/mol) |
|---|---|
| C=CC1=CCSC1 | -91 |
| C=C[C-](C=C)[S+]=C | 113 |
| C1=C2CSC2CC1 | -42 |


From CC#CC(S)=C=S

| product | reaction energy (kJ/mol) |
|---|---|
| CC#CC([S-])=C=[SH+] | 141 |
| CC#CC(=S)C=S | -21 |
| CC=C=C1SC1=S | 12 |
| C=C=C=C(S)C=S | 6 |


From N[C@@H]1NSN2N[C@@H]1S2

| product | reaction energy (kJ/mol) |
|---|---|
| N[C@@H]1NSN=[NH+][C@@H]1[S-] | -44 |
| NC1C=[NH+]N([S-])SN1 | 49 |
| NC1NSN=S2NC12 | -11 |
| N=CC(N)NSN=S | -74 |
| N=NSNC(N)C=S | -30 |
| N=CC1NN(SN)S1 | 28 |


From CC=C=CC(CC)C(N)=S

| product | reaction energy (kJ/mol) |
|---|---|
| C#CC(C)S/C(N)=C/CC | 87 |
| C/C=C\C=C\CC.N=C=S | 14 |
| CCC1=CC(CC)C(=S)N1 | -127 |
| CCC1=CC1(CC)C(N)=S | 60 |


From COC(C)P.N#CCOC=O

| product | reaction energy (kJ/mol) |
|---|---|
| COC(C)PC=O.N#CCO | 42 |
| COC(C)PC(=N)COC=O | -52 |
| COC(C)POCOCC#N | -34 |
| C=O.C=O.[C-]#[N+]PC(C)OC | 179 |


From C#C[C@@H]1CC[C@H](Cl)C(=C)[C@H]1C

| product | reaction energy (kJ/mol) |
|---|---|
| C#C/C=C/CC(Cl)/C(C)=C\C | 82 |
| C#C.C=C1[C@@H](C)C=CC[C@@H]1Cl | 119 |